Lowest calculated barriers found (electronic energies, gas phase; reactants and products apart; ±0.6 kcal/mol)

CC(C)C(C)(O)C(=N)[SiH3]
→ CC(C)C1(C)O[SiH2]C1=N.[H][H]: Ea = 51.9 kcal/mol, energy change 7.6 kcal/mol
→ C/C(O)=C(/N)[SiH3].C=CC: Ea = 53.3 kcal/mol, energy change 21.8 kcal/mol
→ CC(C)=C(C)C(=N)[SiH3].O: Ea = 74.4 kcal/mol, energy change 17.4 kcal/mol
→ C.CC(C)C(=O)C(=N)[SiH3]: Ea = 87.4 kcal/mol, energy change 9.9 kcal/mol
→ CC(=O)C(=N)[SiH3].CCC: Ea = 96.5 kcal/mol, energy change 12.9 kcal/mol

---

CC(=O)NC#N.O.S
→ CC(=O)N=C=N.O.S: Ea = 18.4 kcal/mol, energy change 8.4 kcal/mol

---

CC(=O)OC#N.CCO
→ CCOC(C)=O.N#CO: Ea = 16.7 kcal/mol, energy change -9.8 kcal/mol
→ CCOC(C)(O)OC#N: Ea = 34.1 kcal/mol, energy change -9.9 kcal/mol
→ CCOC(=N)OC(C)=O: Ea = 43.7 kcal/mol, energy change -30.1 kcal/mol
→ CC(=O)CCO.N#CO: Ea = 58.2 kcal/mol, energy change 1.3 kcal/mol